Computed activation energies (gas phase, no zero-point energy; relative to separate molecules; ±0.03 eV)

BrC1=NOCC1.N=CCN=N

| product | barrier (eV) |
|---|---|
| N=NCC(N)N1OCC=C1Br | 1.58 |
| N=NC/C=N\C1(Br)CCON1 | 2.18 |